Calculated relative energies of isomers, kJ/mol (electronic energies, gas phase; best shapes found; ±2 kJ/mol)

| isomer | energy |
|---|---|
| CC(=N)CCC=N | 0 |
| CC1CC=CNN1 | 67 |
| C/C=C\C=C/NN | 133 |
| C=CC/C=C\NN | 156 |

| isomer | energy |
|---|---|
| CC(=O)C1(C)NOC(=O)O1 | 0 |
| C=C(O)C1(C)NOC(=O)O1 | 41 |
| C=C1OC(=O)ONC1(C)O | 76 |
| C=C1O[C@@]2(O)ON[C@]1(C)O2 | 110 |
| C=C(O)[C@@]1(C)O[C@]2(O)ON21 | 222 |

| isomer | energy |
|---|---|
| C=C/C(C)=C1\OCC=C(C)O1 | 0 |
| CC1=CCOC2(CC=C2C)O1 | 25 |
| CC1=C(O/C(C)=C\C=O)CC1 | 50 |

| isomer | energy |
|---|---|
| CC(=S)CN=C=O | 0 |
| CC(=S)OC1=NC1 | 199 |
| C=C(S)OC1=NC1 | 243 |

| isomer | energy |
|---|---|
| N=S1CCC(O)O1 | 0 |
| OC1CCSNO1 | 61 |
| O=CCCSNO | 101 |

| isomer | energy |
|---|---|
| C=NC=C=CC(=C)N=C(C)C | 0 |
| C#C/C=N\CC(=C)N=C(C)C | 17 |
| C#C/C=N/CC(=C)N=C(C)C | 17 |
| C#CC(N=C)C(C)(C)N=C=C | 67 |
| C#CC1(N=C)N(C=C)C1(C)C | 97 |